Lowest calculated barriers found (electronic energies, gas phase; products apart; closed-shell steps only)

product, barrier, reaction energy (kcal/mol)

CC#CC(C)(C)C(C)=O
C=C=C1C(C)(C)C1(C)O	56.8 ± 0.4	+31.9 ± 0.4
C=C=O.CC=C=C(C)C	70.1 ± 2.0	+28.7 ± 0.4
C=C(C)C#CC.CC=O	81.2 ± 0.5	+26.9 ± 0.4
C=C=O.CC#CC(C)C	88.4 ± 0.4	+28.2 ± 0.4